Isomers, calculated energies in kcal/mol (gas phase, electronic energies; best shapes found)

| isomer | energy |
|---|---|
| CC1(F)COC(C)(C)C1 | 0.0 |
| C[C@H]1COC[C@](C)(F)C1 | 1.0 ± 0.6 |
| C[C@H]1COC[C@@](C)(F)C1 | 1.0 ± 0.6 |
| C=C(C)CCC(C)(O)F | 3.6 ± 0.6 |
| C=C(C)CC(C)(F)CO | 12.4 ± 0.6 |

---

| isomer | energy |
|---|---|
| CC/C(C)=P\N | 0.0 |
| C/C=C(/C)PN | 4.2 ± 0.4 |
| C=C(CC)PN | 5.4 ± 0.4 |
| CCC1(C)NP1 | 12.5 ± 0.4 |

---

| isomer | energy |
|---|---|
| CCC(=O)C(=O)O | 0.0 |
| O=CC1(O)CCO1 | 38.0 ± 0.3 |
| C[C@H]1O[C@@]1(O)C=O | 39.4 ± 0.3 |
| CCOC(O)=C=O | 60.1 ± 0.3 |

---

| isomer | energy |
|---|---|
| CC1=CNC(C)(F)C1 | 0.0 |
| CC(C)=C/N=C(/C)F | 8.2 ± 0.6 |
| C=C(C)/C=N\C(C)F | 23.6 ± 0.6 |